Easiest reactions found, calculated (gas phase, no zero-point energy; products apart; closed-shell steps only)

{
  "reactant": "C#CCC[C@@H](O)[C@@H]1CO1",
  "reactions_kcal_mol": [
    {
      "product": "C#CCCC(O)CC=O",
      "reaction_energy": -22.9,
      "barrier": 59.0,
      "error": 2.0
    },
    {
      "product": "C=C1CC[C@H]([C@@H]2CO2)O1",
      "reaction_energy": -24.8,
      "barrier": 61.3,
      "error": 0.4
    },
    {
      "product": "C#CCC/C(O)=C/CO",
      "reaction_energy": -16.4,
      "barrier": 67.8,
      "error": 0.4
    },
    {
      "product": "C#CCCC(O)C(C)=O",
      "reaction_energy": -28.8,
      "barrier": 69.2,
      "error": 2.0
    },
    {
      "product": "C#CC/C=C/C1CO1.O",
      "reaction_energy": 15.6,
      "barrier": 74.2,
      "error": 0.4,
      "type": "loss of water"
    },
    {
      "product": "C1=CO[C@@H]([C@@H]2CO2)CC1",
      "reaction_energy": -25.5,
      "barrier": 82.5,
      "error": 0.4
    }
  ]
}

{
  "reactant": "OC(CCc1ccccc1)C1CCC1",
  "reactions_kcal_mol": [
    {
      "product": "C=C(CC)C(O)CCc1ccccc1",
      "reaction_energy": -4.0,
      "barrier": 80.9,
      "error": 2.1
    }
  ]
}

{
  "reactant": "C=CC(O)Cc1ccncc1",
  "reactions_kcal_mol": [
    {
      "product": "O[C@@H]1CC2=C[C@@H]3C[C@H]1[C@H]2C=N3",
      "reaction_energy": 23.8,
      "barrier": 51.3,
      "error": 0.8
    },
    {
      "product": "C=C1C=CN=CC1.C=CC=O",
      "reaction_energy": 43.0,
      "barrier": 58.5,
      "error": 0.8
    },
    {
      "product": "O[C@@H]1CC2=C[C@H]3N=C[C@@H]2C[C@@H]13",
      "reaction_energy": 53.6,
      "barrier": 70.0,
      "error": 0.8
    },
    {
      "product": "C=CC=O.Cc1ccncc1",
      "reaction_energy": 11.3,
      "barrier": 87.8,
      "error": 0.8
    }
  ]
}